Loss of ketene, calculated (gas phase, electronic energies; closed-shell steps only)

(barrier; kJ/mol)
C=C(O)N(CN)/N=C\O | C=C=O.NCN/N=C\O | 330 ± 3
C=C(O)P1CC=NC1=O | C=C=O.OC1=PCC=N1 | 126 ± 3
C=CCP(C)OC(C)=O | C=C=O.C=CCP(C)O | 303 ± 3
CC(=O)NC(C)C | C=C=O.CC(C)N | 318 ± 2
C#COCC(N)P | C=C(N)P.C=C=O | 144 ± 2
CC[C@@](C)(C(C)=O)[C@@](C)(N)Cl | C=C=O.CC[C@H](C)[C@@](C)(N)Cl | 383 ± 3
C=COC(C)C#CCO | C=C=O.CC=C=CCO | 216 ± 2
C#CON(CN)C(C)C=S | C=C=O.CC(C=S)/N=C\N | 74 ± 3
C#CON(CN)C(C)C=S | C/C(C=S)=N\CN.C=C=O | 65 ± 3